Isomers by computed energy, eV (gas phase, no zero-point energy; best shapes found; machine-learned potential, ±0.019 eV)

isomer,energy
CN(C)C(N)=O,0.00
CN(C)C(=N)O,0.64
C/N=C(\N)OC,0.84
C[NH+](C)C(=N)[O-],1.09
C/N=C(\[O-])[NH2+]C,1.34
CN1CC1(N)O,1.74